Computed reactant, transition state and product (gas phase, no zero-point energy; ±0.5 kcal/mol)

O=CC#CC(=O)S → O=CC#CC(O)=S ([1,3] hydrogen shift)

Reactant (Å):
O 0.84 -1.12 3.01
C 0.60 -0.06 2.47
C 0.21 0.04 1.08
C -0.13 0.20 -0.07
C -0.52 0.32 -1.47
O -0.82 1.38 -1.97
S -0.51 -1.23 -2.30
H 0.68 0.89 3.01
H -0.90 -0.70 -3.47

Transition state (Å), 31.6 kcal/mol above it:
O 0.83 -0.86 3.14
C 0.57 0.10 2.47
C 0.21 0.01 1.06
C -0.10 -0.02 -0.11
C -0.46 -0.09 -1.49
O -0.79 0.95 -2.14
S -0.51 -1.48 -2.44
H 0.59 1.12 2.88
H -0.90 -0.01 -3.09

Product (Å), at 0.8 kcal/mol:
O 0.82 -0.83 3.14
C 0.56 0.11 2.42
C 0.21 -0.05 1.02
C -0.09 -0.14 -0.15
C -0.44 -0.30 -1.52
O -0.77 0.86 -2.10
S -0.42 -1.74 -2.28
H 0.57 1.14 2.79
H -0.99 0.66 -3.02

Bond lengths, start to saddle to product (Å; atoms in order): S7–H9 1.34, 1.65, 2.57; O6–H9 2.56, 1.35, 0.97


CC/C=C(\N)SN → CCCC(N)=S=N ([1,4] hydrogen shift)

Reactant (Å):
C -0.56 -0.47 -2.33
C -1.01 0.14 -1.00
C 0.13 0.27 -0.03
C -0.02 0.31 1.30
N -1.25 0.36 1.97
S 1.30 0.42 2.47
N 2.70 0.05 1.61
H -0.13 -1.46 -2.17
H -1.39 -0.56 -3.02
H 0.20 0.16 -2.80
H -1.80 -0.48 -0.58
H -1.46 1.12 -1.20
H 1.13 0.36 -0.44
H -2.05 0.24 1.37
H -1.29 -0.23 2.79
H 2.92 0.75 0.92
H 2.66 -0.87 1.18

Transition state (Å), 39.7 kcal/mol above it:
C -0.22 -0.75 -2.21
C -0.80 -0.23 -0.90
C 0.29 0.25 0.03
C -0.06 0.56 1.38
N -1.30 0.72 1.83
S 1.26 0.40 2.49
N 2.36 -0.28 1.47
H 0.47 -1.57 -2.01
H -1.00 -1.11 -2.87
H 0.33 0.03 -2.73
H -1.37 -1.02 -0.41
H -1.52 0.57 -1.13
H 0.95 0.99 -0.41
H -2.06 0.88 1.19
H -1.51 0.64 2.81
H 2.91 0.47 1.05
H 1.37 -0.44 0.46

Product (Å), at 20.5 kcal/mol:
C -0.35 -0.55 -2.32
C -0.75 -0.28 -0.88
C 0.41 0.27 -0.06
C 0.09 0.45 1.39
N -1.10 1.12 1.71
S 1.08 -0.00 2.62
N 2.52 -0.51 2.27
H 0.46 -1.29 -2.36
H -1.18 -0.93 -2.91
H 0.01 0.36 -2.79
H -1.11 -1.21 -0.42
H -1.58 0.43 -0.86
H 0.72 1.23 -0.48
H -1.92 0.69 1.31
H -1.22 1.26 2.70
H 2.73 -0.51 1.28
H 1.26 -0.41 -0.15

Bond lengths, start to saddle to product (Å; atoms in order): N7–H17 1.01, 1.43, 2.74; C3–H17 3.02, 1.36, 1.09